Easiest reactions found, calculated (electronic energies, gas phase; relative to separate molecules; ±0.03 eV)

{"reactant": "C=CO.N#C/C=C\\c1ccco1", "reactions_ev": [{"product": "O[C@H]1CN=C=C[C@@H]1c1ccco1", "reaction_energy": 1.04, "barrier": 2.12, "type": "[4+2] cycloaddition"}, {"product": "CC(O)N=C=C=Cc1ccco1", "reaction_energy": 0.71, "barrier": 2.21, "type": "addition"}]}
{"reactant": "C=CO.CO/C=C/C#N", "reactions_ev": [{"product": "COC(CC#N)CC=O", "reaction_energy": -1.2, "barrier": 1.2, "type": "addition"}, {"product": "CO[C@H]1C=C=N[C@H](O)C1", "reaction_energy": 0.88, "barrier": 1.78, "type": "[4+2] cycloaddition"}, {"product": "COCC(C#N)CC=O", "reaction_energy": -1.11, "barrier": 1.9, "type": "addition"}, {"product": "CO[C@H]1C=C=NC[C@H]1O", "reaction_energy": 1.04, "barrier": 2.0, "type": "[4+2] cycloaddition"}, {"product": "CO[C@H]1C=C=NC[C@@H]1O", "reaction_energy": 1.02, "barrier": 2.22, "type": "[4+2] cycloaddition"}, {"product": "COC=C=C=NCCO", "reaction_energy": 0.85, "barrier": 2.55, "type": "addition"}]}